Calculated reactions and barriers (gas phase, no zero-point energy; products apart; closed-shell steps only)

CCC1C=C[C:1](C)([CH3:2])[O:3]C1 → CCC(/C=C\[C:1](C)=[CH2:2])C[OH:3] (rearrangement): broken C1-O3, C2-H4; formed O3-H4; activation energy 2.97 ± 0.02 eV, ΔE = 0.64 ± 0.02 eV

CCC1C=C[C:1](C)(C)[O:2][CH2:3]1 → CCC(/C=C\[CH:1](C)C)[CH:3]=[O:2] (rearrangement): broken C1-O2, C3-H4; formed C1-H4; activation energy 4.01 ± 0.09 eV, ΔE = 0.25 ± 0.02 eV


CC1=C=[CH:1][C@H](F)O[C@@H]1C[NH2:2] → CC1=[C-][C@H:1]2[C@H](F)O[C@@H]1C[NH2+:2]2 (ring closure (ring of 6)): formed C1-N2; activation energy 0.87 ± 0.03 eV, ΔE = 0.70 ± 0.03 eV


CC(OCl)[N:1](C)C[SH:2] → CC(OCl)[NH+:1](C)C[S-:2] ([1,3] hydrogen shift): broken S2-H3; formed N1-H3; activation energy 1.42 ± 0.02 eV, ΔE = 1.06 ± 0.02 eV

CC(N(C)C[SH:3])[O:1][Cl:2] → CC1N(C)C[S:3][O:1]1.[ClH:2] (loss of hydrogen chloride): broken O1-Cl2, S3-H4; formed O1-S3, Cl2-H4; activation energy 1.81 ± 0.03 eV, ΔE = -0.99 ± 0.02 eV

CN(CS)[CH:1](C)[O:2][Cl:3] → CN(CS)[C:1](C)=[O:2].[ClH:3] (loss of hydrogen chloride): broken C1-H4, O2-Cl3; formed Cl3-H4; activation energy 2.38 ± 0.09 eV, ΔE = -2.26 ± 0.02 eV